Substituent effects on [R]CS(=O)(=O)Cl with hydrogen fluoride (addition), calculated (gas phase, no zero-point energy; relative to separate molecules; lowest routes found; ±0.7 kcal/mol)

R = 2-thienyl: F.O=S(=O)(Cl)Cc1cccs1 → O=S(O)(F)(Cl)Cc1cccs1

R,barrier / kcal/mol,reaction energy / kcal/mol
cyclopropyl,33.2,28.0
ethyl,33.2,28.2
tert-butyl,34.1,28.4
dimethylphosphino,35.1,30.8
2-oxopropyl,35.5,31.3
acetyl,36.3,28.4
2-thienyl,36.6,30.3
difluoromethyl,37.0,30.8
2-hydroxyethyl,42.8,38.9
phenyl,43.3,38.9
phenoxy,43.3,37.6
trimethylsilyl,45.0,41.7